Reactions found by calculation (electronic energies, gas phase; reactants and products apart; ±3 kJ/mol)

CN(C)C[C:1](Cl)=[O:2].C[BH:3]C → CN(C)C[CH:1](Cl)[O:2][B:3](C)C (addition): broken B3-H4; formed C1-H4, O2-B3; energy change -190 kJ/mol; Ea = 46 kJ/mol

CN(C)C[C:1](Cl)=[O:2].C[BH:4][CH3:3] → CN(C)C[C:1](Cl)([O:2][BH:4]C)[CH3:3] (two become one): broken C3-B4; formed C1-C3, O2-B4; energy change -161 kJ/mol; Ea = 96 kJ/mol

CN(CC(=O)Cl)[CH3:1].C[BH:2][CH3:3] → CN(CC(=O)Cl)[CH2:1][BH:2]C.[CH4:3] (exchange): broken C1-H4, B2-C3; formed C1-B2, H4-C3; energy change 0 kJ/mol; Ea = 176 kJ/mol